Computed reactions and their energies (gas phase, electronic energies; relative to separate molecules; products in contact; ±0.7 kcal/mol)

C=CC(NC)(OC=S)SN

| product | reaction energy (kcal/mol) | kind |
|---|---|---|
| C=C/C(=[NH+]\C)SN.O=C[S-] | -6.7 | dissociation |

---

C=C/C=C/C(C)(C)C.CS

| product | reaction energy (kcal/mol) | kind |
|---|---|---|
| CSC/C=C\CC(C)(C)C | -19.9 | addition |
| C/C=C\C(CS)C(C)(C)C | -19.6 | addition |